Isomers by computed energy, kJ/mol (gas phase, no zero-point energy; best shapes found; from a machine-learned potential, ±3 kJ/mol)

C[C@H]1CC=C[C@H]1N < N[C@@H]1C[C@H]2C[C@@H]1C2 < C[C@H]1C[C@@H](C=N)C1 < N=CCC1CCC1 < C=CCC(N)C=C < [NH3+][CH-]CC1C=CC1
0, 45, 63, 68, 74, 377

C=CC(=O)C(Br)O/N=C/CC < C=C/C(O)=C(/Br)O/N=C/CC < CC[C@@H]1CC=C2ON1O[C@@H]2Br < CC[C@@H]1OC2=CCN1O[C@@H]2Br
0, 35, 219, 242

CCC(=O)C(C)PO < CC/C(=P\O)C(C)O < C=CC(O)(CC)PO < CC/C(=[PH+]/[O-])C(C)O < CC[C@@]1(PO)O[C@@H]1C
0, 47, 82, 95, 110

CC(=C=NC(C)C)CN < CC#CN(CN)C(C)C < C/C=[C-]/[N+](CN)=C(C)C
0, 65, 172

C/C(C#N)=C(Cl)\N=C\O < CN=C=C=C(Cl)NC=O < OC1CN=C=CC(Cl)=N1 < CN=C=C=C(Cl)/N=C/O
0, 160, 181, 195

CC1=NNS[C@@H](O[C@H](O)S)N1 < CC(=N/NS)/N=C/OC(O)S < C=C1NNS[C@@H](O[C@H](O)S)N1
0, 50, 70